Isomers, calculated energies in kJ/mol (gas phase, electronic energies; best shapes found)

| isomer | energy |
|---|---|
| O=C1SC/C1=N/CBr | 0 |
| O=C1C(CS)=NC1Br | 67 ± 2 |
| O=C=C(CS)/N=C\Br | 68 ± 2 |

---

| isomer | energy |
|---|---|
| C/N=C(\C=N)SCSC=N | 0 |
| CN1[C@@H]2NN[C@@H]3S[C@@]31CS2 | 68 ± 3 |
| CN1C2=CNNC1SCS2 | 72 ± 3 |
| C[N+]1=C(SCS)C=NN[CH-]1 | 116 ± 3 |

---

| isomer | energy |
|---|---|
| CNCC(=O)C(=O)C(O)S | 0 |
| C=NC/C(O)=C(/O)C(O)S | 47 ± 3 |
| C=NC/C(O)=C(\O)C(O)S | 55 ± 3 |
| CN1C[C@@]1(O)C(=O)[C@@H](O)S | 56 ± 3 |
| C=[N+](C)/C(O)=C(\[O-])C(O)S | 83 ± 3 |
| CN1C[C@@]1(O)[C@@]1(O)S[C@@H]1O | 98 ± 3 |

---

| isomer | energy |
|---|---|
| [O-]/[NH+]=C1/C=CN=C1O | 0 |
| [O-]C1=C(NO)C=C=[NH+]1 | 134 ± 9 |
| N#C/C=C(\[C]O)NO | 225 ± 9 |
| ONC1=C(O)N=C=C1 | 278 ± 9 |
| O[N-]C1C=C=[N+]=C1O | 317 ± 9 |

---

| isomer | energy |
|---|---|
| C[C@H](B=S)[C@@H](C)N | 0 |
| C[C@@H]1BSC[C@H]1N | 13 ± 2 |
| CCB1SCC1N | 58 ± 2 |
| CC(=[NH2+])C(C)B[S-] | 75 ± 2 |
| CCBSCC=N | 84 ± 2 |

---

| isomer | energy |
|---|---|
| C=N/C=C(\C)C(C)(O)OC | 0 |
| CO[C@@](C)(O)[C@@]1(C)C=NC1 | 40 ± 3 |
| C/N=C/[C@@]1(C)O[C@@]1(C)OC | 45 ± 3 |
| C=NC[C@@]1(C)O[C@@]1(C)OC | 62 ± 3 |